Computed reactions, easiest found (gas phase, electronic energies; relative to separate molecules; products apart, ions in contact; closed-shell steps only)

Reactions of C#CCC(C)(N)C(=O)OOC
- C#CCC(C)=[NH2+].C[O-].O=C=O: Ea = 109 ± 9 kJ/mol, ΔE = 56 ± 9 kJ/mol
- C#CCC(C)(N)C(=O)O.C=O: Ea = 157 ± 3 kJ/mol, ΔE = -211 ± 3 kJ/mol  (loss of formaldehyde)
- C=C=C.COOC(=O)C(C)=N: Ea = 217 ± 3 kJ/mol, ΔE = 84 ± 3 kJ/mol
- C=C=CO/C(OOC)=C(/C)N: Ea = 255 ± 3 kJ/mol, ΔE = 137 ± 3 kJ/mol  ([3,3] sigmatropic shift)

Reactions of CC1=C[C@H]2O[C@]1(C)C2=O
- Cc1ccoc1C.[C-]#[O+]: Ea = 35 ± 2 kJ/mol, ΔE = -144 ± 2 kJ/mol  (retro-[4+1] cycloaddition)

Reactions of CCOCC1CCO1
- C=CCOCC.C=O: Ea = 270 ± 8 kJ/mol, ΔE = 53 ± 1 kJ/mol  (retro-[2+2] cycloaddition)
- CCO/C=C/CCO: Ea = 277 ± 1 kJ/mol, ΔE = -49 ± 1 kJ/mol
- CCO/C=C\CCO: Ea = 281 ± 1 kJ/mol, ΔE = -48 ± 1 kJ/mol
- C=C.CCOCC=O: Ea = 287 ± 1 kJ/mol, ΔE = 35 ± 1 kJ/mol  (retro-[2+2] cycloaddition)
- C=C.OCC1CCO1: Ea = 307 ± 1 kJ/mol, ΔE = 69 ± 1 kJ/mol  (loss of ethylene)
- C=C1CCO1.CCO: Ea = 333 ± 2 kJ/mol, ΔE = 50 ± 1 kJ/mol  (loss of ethanol)
- CCOC/C=C/CO: Ea = 374 ± 1 kJ/mol, ΔE = -27 ± 1 kJ/mol

Reactions of F/C(Cl)=C(/S)Cl.O=COC(=O)F
- O=C(F)O[C@H](O)[C@@](F)(Cl)C(=S)Cl: Ea = 109 ± 4 kJ/mol, ΔE = -85 ± 4 kJ/mol  (addition)
- O=CO[C@](O)(F)[C@@](F)(Cl)C(=S)Cl: Ea = 130 ± 4 kJ/mol, ΔE = -55 ± 4 kJ/mol  (addition)
- O=C(F)OC(O)S/C(Cl)=C(/F)Cl: Ea = 157 ± 4 kJ/mol, ΔE = -46 ± 4 kJ/mol  (addition)
- F.O=COC(=O)S/C(Cl)=C(/F)Cl: Ea = 180 ± 4 kJ/mol, ΔE = -22 ± 4 kJ/mol

Reactions of CC(C=N)(CCF)/C(N)=N/N
- C[C@]1(CCF)C(=N)N(N)[C@@H]1N: Ea = 265 ± 3 kJ/mol, ΔE = 40 ± 3 kJ/mol
- C[C@]1(CCF)/C(=N/N)N[C@@H]1N: Ea = 270 ± 3 kJ/mol, ΔE = 40 ± 3 kJ/mol

Reactions of CN(S)C1=CN(Br)O1.O=C(F)N1CS1
- CN(SC(=O)N1CS1)C1=CN(Br)O1.F: Ea = 174 ± 4 kJ/mol, ΔE = -30 ± 4 kJ/mol

Reactions of CS[C@H](C)[Si@@H](C)F
- CC[Si](C)(F)SC: Ea = 281 ± 2 kJ/mol, ΔE = -107 ± 2 kJ/mol
- CS[SiH](F)C(C)C: Ea = 307 ± 2 kJ/mol, ΔE = -54 ± 2 kJ/mol
- C/[SiH]=C(\C)SC.F: Ea = 357 ± 2 kJ/mol, ΔE = 343 ± 2 kJ/mol  (loss of hydrogen fluoride)
- CC=S.C[SiH](C)F: Ea = 365 ± 3 kJ/mol, ΔE = 73 ± 2 kJ/mol

Reactions of CN[C@H]1CC[C@@H](C)C(=S)O1
- C/N=C\CCC(C)C(O)=S: Ea = 138 ± 3 kJ/mol, ΔE = 31 ± 3 kJ/mol
- CNC(=S)C(C)CCC=O: Ea = 163 ± 3 kJ/mol, ΔE = -18 ± 3 kJ/mol
- CNC(=O)CCC(C)C=S: Ea = 221 ± 3 kJ/mol, ΔE = -33 ± 3 kJ/mol
- CNC1CCC(C)=C(S)O1: Ea = 247 ± 3 kJ/mol, ΔE = 26 ± 3 kJ/mol  ([1,3] hydrogen shift)
- C[C@@H]1CC[C@@H]2NC[C@@]1(S)O2: Ea = 267 ± 3 kJ/mol, ΔE = -26 ± 3 kJ/mol
- CNC(O)CCC(C)=C=S: Ea = 312 ± 3 kJ/mol, ΔE = 96 ± 3 kJ/mol
- CCCCC1OC(=S)N1C: Ea = 405 ± 3 kJ/mol, ΔE = 30 ± 3 kJ/mol
- CCC(C)C(=S)O/C=N\C: Ea = 447 ± 3 kJ/mol, ΔE = 41 ± 3 kJ/mol